Calculated reaction path (gas phase, electronic energies; ±0.7 kcal/mol)

C/C=N/C(CC)C(O)=S → C/C=N/C(CC)C(=O)S ([1,3] hydrogen shift)

20
reactant, positions in Å
C 0.23 -3.21 0.65
C 0.52 -1.94 -0.08
N 0.01 -0.83 0.28
C 0.37 0.33 -0.50
C -0.90 1.07 -0.94
C -1.69 1.65 0.23
C 1.29 1.25 0.27
O 1.59 2.32 -0.48
S 1.86 1.03 1.77
H -0.46 -3.02 1.46
H 1.15 -3.63 1.04
H -0.20 -3.94 -0.04
H 1.20 -2.00 -0.93
H 0.93 0.05 -1.41
H -1.52 0.35 -1.48
H -0.62 1.86 -1.63
H -1.92 0.87 0.96
H -2.61 2.10 -0.11
H -1.11 2.42 0.75
H 2.19 2.87 0.06

20
transition state, 28 kcal/mol above the reactant
C 0.30 -3.16 0.71
C 0.52 -1.92 -0.09
N 0.04 -0.80 0.26
C 0.34 0.34 -0.59
C -0.95 1.06 -1.00
C -1.73 1.63 0.17
C 1.25 1.30 0.12
O 1.65 2.35 -0.46
S 1.88 1.20 1.68
H -0.36 -2.95 1.54
H 1.25 -3.53 1.08
H -0.13 -3.94 0.08
H 1.13 -2.01 -1.00
H 0.88 0.04 -1.50
H -1.57 0.33 -1.54
H -0.69 1.85 -1.71
H -1.97 0.86 0.90
H -2.66 2.09 -0.17
H -1.15 2.40 0.68
H 2.26 2.48 0.72

20
product, -4 kcal/mol relative to the reactant
C 0.36 -3.07 0.75
C 0.52 -1.87 -0.12
N 0.23 -0.70 0.28
C 0.41 0.39 -0.66
C -0.95 0.96 -1.08
C -1.77 1.52 0.08
C 1.25 1.49 -0.04
O 1.61 2.45 -0.67
S 1.63 1.26 1.69
H -0.02 -2.78 1.73
H 1.33 -3.56 0.88
H -0.31 -3.79 0.29
H 0.89 -2.04 -1.14
H 0.95 0.07 -1.56
H -1.50 0.16 -1.58
H -0.75 1.74 -1.82
H -1.93 0.76 0.84
H -2.73 1.87 -0.28
H -1.26 2.36 0.55
H 2.34 2.40 1.73

Bond lengths, start to saddle to product (Å; atoms in order): O8–H20 0.97, 1.34, 2.51; S9–H20 2.53, 1.65, 1.34


CNS[C@@]1(CF)CCN[C@H]1Br → CNSC1(CF)C=[NH+]CC1.[Br-] (dissociation)

23
reactant, positions in Å
C 0.33 3.44 0.13
N 0.36 2.17 -0.59
S -0.99 1.17 -0.37
C -0.21 -0.35 0.20
C 0.43 -0.03 1.54
F 1.11 -1.13 2.05
C -1.33 -1.42 0.32
C -0.92 -2.52 -0.66
N 0.53 -2.38 -0.66
C 0.83 -1.02 -0.73
Br 0.73 -0.35 -2.68
H 0.32 3.24 1.20
H -0.54 4.06 -0.11
H 1.23 4.00 -0.11
H 0.54 2.29 -1.58
H -0.34 0.25 2.26
H 1.15 0.78 1.42
H -1.35 -1.80 1.34
H -2.31 -1.00 0.09
H -1.35 -2.33 -1.65
H -1.21 -3.51 -0.32
H 1.03 -2.96 -1.31
H 1.86 -0.78 -0.50

23
transition state, 8 kcal/mol above the reactant
C 0.34 3.37 -0.14
N 0.40 1.99 -0.62
S -0.97 1.06 -0.35
C -0.22 -0.40 0.44
C 0.37 0.01 1.77
F 1.05 -1.07 2.33
C -1.30 -1.49 0.53
C -1.01 -2.43 -0.64
N 0.42 -2.20 -0.86
C 0.81 -1.04 -0.45
Br 1.11 -0.05 -3.03
H 0.22 3.37 0.94
H -0.46 3.96 -0.58
H 1.29 3.85 -0.38
H 0.70 1.89 -1.59
H -0.43 0.30 2.45
H 1.08 0.82 1.64
H -1.19 -2.02 1.48
H -2.31 -1.07 0.48
H -1.55 -2.15 -1.55
H -1.19 -3.48 -0.42
H 0.93 -2.67 -1.59
H 1.82 -0.70 -0.58

23
product, +5 kcal/mol relative to the reactant
C 0.49 3.17 -0.53
N 0.41 1.73 -0.77
S -1.00 0.98 -0.22
C -0.28 -0.41 0.75
C 0.16 0.05 2.11
F 0.83 -0.99 2.75
C -1.28 -1.58 0.69
C -0.99 -2.23 -0.67
N 0.41 -1.85 -0.91
C 0.80 -0.90 -0.15
Br 1.40 -0.49 -3.36
H 0.44 3.36 0.54
H -0.29 3.74 -1.03
H 1.46 3.51 -0.90
H 0.61 1.45 -1.73
H -0.70 0.33 2.72
H 0.85 0.89 2.02
H -1.06 -2.27 1.51
H -2.31 -1.24 0.78
H -1.58 -1.79 -1.47
H -1.09 -3.31 -0.68
H 0.89 -1.92 -1.85
H 1.76 -0.43 -0.32

Changing bonds at start, saddle and product (Å; atoms numbered as listed): C10–Br11 2.06, 2.79, 3.29


C=C[C@H](C)[C@@](C)(N=N)NS → C/C(N=N)=N/S.C/C=C\C

23
reactant, positions in Å
C 0.90 1.87 -1.99
C -0.12 1.35 -1.31
C -0.08 0.91 0.13
C 1.20 1.31 0.85
C -0.35 -0.62 0.24
C -0.33 -1.09 1.68
N -1.67 -0.84 -0.41
N -2.63 -0.85 0.38
N 0.66 -1.31 -0.53
S 0.41 -2.99 -0.76
H 1.87 2.03 -1.54
H 0.79 2.15 -3.03
H -1.06 1.20 -1.82
H -0.93 1.38 0.64
H 1.38 2.38 0.71
H 2.06 0.76 0.47
H 1.12 1.13 1.92
H -0.94 -0.45 2.31
H 0.69 -1.10 2.05
H -0.73 -2.10 1.74
H -3.47 -1.00 -0.18
H 0.77 -0.88 -1.44
H 1.45 -3.42 -0.04

23
transition state, 52 kcal/mol above the reactant
C 1.20 0.70 -1.81
C -0.10 1.05 -1.40
C -0.38 1.29 -0.07
C 0.65 1.88 0.86
C -0.28 -0.92 0.41
C 0.14 -0.85 1.85
N -1.65 -1.14 0.08
N -2.42 -1.14 1.06
N 0.61 -1.47 -0.45
S -0.14 -2.30 -1.80
H 2.05 1.15 -1.31
H 1.36 0.44 -2.84
H -0.92 0.80 -2.06
H -1.42 1.45 0.21
H 0.84 2.92 0.56
H 1.60 1.35 0.82
H 0.31 1.89 1.89
H -0.46 -0.14 2.41
H 1.19 -0.60 1.92
H -0.02 -1.84 2.28
H -3.36 -1.33 0.69
H 1.15 -0.51 -1.08
H 1.03 -2.83 -2.17

23
product, +8 kcal/mol relative to the reactant
C 1.45 0.83 -1.56
C 0.03 0.99 -1.14
C -0.44 1.74 -0.14
C 0.35 2.60 0.80
C -0.32 -1.82 0.44
C 0.25 -1.42 1.75
N -1.72 -1.65 0.17
N -2.35 -1.17 1.13
N 0.41 -2.32 -0.48
S -0.29 -2.73 -1.96
H 2.14 1.42 -0.96
H 1.58 1.13 -2.60
H -0.69 0.42 -1.72
H -1.51 1.73 0.03
H 0.04 3.64 0.72
H 1.42 2.55 0.60
H 0.18 2.30 1.84
H 0.09 -0.35 1.92
H 1.32 -1.63 1.75
H -0.23 -1.95 2.57
H -3.33 -1.10 0.83
H 1.75 -0.22 -1.49
H 0.86 -3.18 -2.47

Changing bonds at start, saddle and product (Å; atoms numbered as listed): C3–C5 1.55, 2.26, 3.60; N9–H22 1.01, 1.27, 2.69; C1–H22 2.80, 1.42, 1.09